Addition, calculated (gas phase, electronic energies; relative to separate molecules; closed-shell steps only; from a machine-learned potential)

(barrier, reaction energy; kcal/mol)
BO.CC#C/C=C/N(C)C → CC#CC(BO)CN(C)C: 14.0 ± 0.7, -26.1 ± 0.7
COC=C=O.Cl → COCC(=O)Cl: 14.7 ± 0.4, -38.1 ± 0.4
NCC=C=O.[SiH4] → NCC([SiH3])C=O: 28.7 ± 0.4, -32.4 ± 0.4
CO.O=C=CS → CO/C(O)=C/S: 29.2 ± 0.5, -18.9 ± 0.4
C#N.C[Si](C)(C)C=C=O → C[Si](C)(C)C#COC=N: 42.5 ± 0.6, 21.3 ± 0.6
C#[N+][O-].C[Si](C)(C)C=C=O → C[Si](C)(C)C#CO/C=N\O: 47.5 ± 0.7, 9.5 ± 0.7
C1=CCC=C1.CN(C)/C=C/CO → CN(C)/C=C/COC1C=CCC1: 50.8 ± 0.9, -11.1 ± 0.9
C1=CCC=C1.C[Si](C)(C)C=C=O → C[Si](C)(C)C(C=O)C1C=CC=C1: 51.9 ± 0.8, -13.4 ± 0.8
CN(C)/C=C/S(C)(=O)=O.N → C[NH+](C)[CH-]C(N)S(C)(=O)=O: 68.0 ± 0.7, 45.0 ± 0.7
C=C/C=C/N(C)C.CS → C=CCC(CS)N(C)C: 70.0 ± 0.6, -11.1 ± 0.6